Computed activation energies (gas phase, no zero-point energy; relative to separate molecules; closed-shell steps only)

Reactions of [SiH4].c1cc(C2CS2)ccn1
  [SiH3][C@H]1C=NCC=C1[C@H]1CS1   Ea = 43.2 ± 0.8 kcal/mol
  [SiH3][C@H]1C=C([C@@H]2CS2)CC=N1   Ea = 45.7 ± 0.7 kcal/mol
  [SiH3]N1C=CC(C2CS2)C=C1   Ea = 53.5 ± 0.8 kcal/mol
  [SiH3]C1(C2CS2)C=CNC=C1   Ea = 59.6 ± 0.8 kcal/mol
Reactions of CSC1CS1.FB(F)F
  C/[S+]=C/CS[B-](F)(F)F   Ea = 44.1 ± 2.1 kcal/mol
  CSC(CF)SB(F)F   Ea = 46.4 ± 0.7 kcal/mol
Reactions of C#N.O=CC1CS1
  N=CO/C=C1\CS1   Ea = 47.7 ± 0.5 kcal/mol
  C=NC(=O)C1CS1   Ea = 68.2 ± 0.5 kcal/mol
Reactions of CS.O=C(O)C1CS1
  CSC(O)(O)C1CS1   Ea = 40.0 ± 0.6 kcal/mol
Reactions of CCC1=COB(C)C1
  C/C=C1/COB(C)C1   Ea = 84.3 ± 0.6 kcal/mol
  CB1CC2(CC2)CO1   Ea = 86.5 ± 2.1 kcal/mol
  C/C=C1/C=[O+][BH-](C)C1   Ea = 89.4 ± 0.6 kcal/mol
  CCC1(C)[CH-]O[B+]C1   Ea = 116.8 ± 0.6 kcal/mol
  CC=C=COB(C)C   Ea = 118.5 ± 0.6 kcal/mol
Reactions of O=[N+]([O-])O.c1csc(C2CS2)c1
  ON1OCC(c2cccs2)SO1   Ea = 62.1 ± 0.9 kcal/mol
Reactions of C=[N+](C)[O-].OB(O)C1CS1
  CN(O)COB(O)C1CS1   Ea = 21.2 ± 0.7 kcal/mol
  C=NC.O=S1CC1B(O)O   Ea = 54.1 ± 0.8 kcal/mol
Reactions of C=C(F)N=C=O.S=C1C2=C(B2)ON1Cl
  O=C/N=C(/F)CB1C2=C1C(=S)N(Cl)O2   Ea = 14.4 ± 1.0 kcal/mol
  [O+]#C/N=C(\F)CC12[BH-]=C1C(=S)N(Cl)O2   Ea = 20.5 ± 1.0 kcal/mol
  C/C(F)=N\C(=O)B1C2=C1C(=S)N(Cl)O2   Ea = 38.1 ± 1.2 kcal/mol